Calculated start, saddle point and product (electronic energies, gas phase; ±0.7 kcal/mol)

CSC[C@@H](Br)[C@H](N)CN → Br.CS/C=C/C(N)CN (loss of hydrogen bromide)

Reactant (Å):
C 0.05 -3.73 0.95
S 1.15 -2.88 -0.20
C 0.95 -1.16 0.32
C 0.05 -0.32 -0.56
Br -1.81 -0.93 -0.40
C 0.15 1.18 -0.27
N -0.25 1.59 1.07
C -0.62 2.03 -1.28
N -0.36 3.46 -1.20
H -0.98 -3.41 0.82
H 0.38 -3.57 1.98
H 0.13 -4.79 0.72
H 1.95 -0.71 0.28
H 0.62 -1.14 1.36
H 0.29 -0.50 -1.61
H 1.21 1.43 -0.37
H 0.37 1.22 1.78
H -1.18 1.24 1.28
H -1.69 1.87 -1.13
H -0.39 1.68 -2.29
H -0.46 3.75 -0.24
H 0.60 3.65 -1.46

Transition state (Å), 51 kcal/mol above it:
C 0.37 -3.78 1.14
S 1.20 -2.79 -0.12
C 0.67 -1.17 0.40
C 0.28 -0.25 -0.59
Br -2.39 -0.69 0.28
C 0.32 1.23 -0.43
N 0.12 1.72 0.92
C -0.63 1.96 -1.39
N -0.42 3.39 -1.46
H -0.71 -3.69 1.05
H 0.70 -3.49 2.13
H 0.67 -4.81 0.96
H 1.12 -0.76 1.29
H -0.52 -1.24 0.64
H -0.01 -0.65 -1.56
H 1.34 1.48 -0.74
H 0.90 1.51 1.54
H -0.72 1.30 1.31
H -1.65 1.77 -1.05
H -0.54 1.53 -2.39
H -0.43 3.78 -0.53
H 0.49 3.60 -1.86

Product (Å), at 16 kcal/mol:
C 0.18 -3.61 1.29
S 0.97 -2.89 -0.17
C 0.75 -1.19 0.19
C 0.71 -0.24 -0.75
Br -2.86 -1.02 0.59
C 0.63 1.24 -0.49
N 0.44 1.64 0.90
C -0.49 1.87 -1.33
N -0.52 3.32 -1.32
H -0.90 -3.44 1.28
H 0.61 -3.20 2.20
H 0.38 -4.68 1.25
H 0.72 -0.93 1.24
H -1.57 -1.00 -0.02
H 0.74 -0.54 -1.80
H 1.57 1.69 -0.82
H 1.23 1.38 1.47
H -0.38 1.19 1.28
H -1.45 1.50 -0.95
H -0.41 1.53 -2.36
H -0.47 3.64 -0.36
H 0.30 3.69 -1.78

Changing bonds at start, saddle and product (Å; atoms numbered as listed): C3–H14 1.09, 1.21, 2.34; C4–Br5 1.96, 2.85, 3.89; Br5–H14 3.00, 1.99, 1.43


CN1[C@H]2C[C@@]2(C)[C@@]1(C)Cl → CC1=C(C)N(C)C(Cl)C1

Reactant (Å):
C -0.63 -2.38 -0.28
N 0.20 -1.19 -0.36
C -0.17 -0.15 -1.31
C -1.44 0.55 -0.93
C -0.16 0.92 -0.23
C 0.40 2.30 -0.21
C 0.21 -0.19 0.74
C 1.56 -0.09 1.40
Cl -1.02 -0.46 2.05
H -1.70 -2.16 -0.15
H -0.30 -3.00 0.55
H -0.49 -2.94 -1.21
H 0.26 -0.13 -2.30
H -2.22 0.02 -0.40
H -1.79 1.29 -1.64
H 0.19 2.81 -1.15
H -0.05 2.89 0.59
H 1.48 2.30 -0.06
H 1.58 0.73 2.11
H 2.31 0.08 0.62
H 1.79 -1.02 1.91

Transition state (Å), 35 kcal/mol above it:
C -0.21 -2.51 -0.21
N 0.07 -1.12 -0.52
C -0.58 -0.49 -1.59
C -1.25 0.78 -1.18
C -0.19 1.13 -0.17
C 0.13 2.49 0.30
C 0.21 -0.13 0.51
C 1.56 -0.16 1.18
Cl -1.06 -0.42 1.85
H -1.23 -2.66 0.16
H 0.49 -2.86 0.54
H -0.06 -3.10 -1.11
H -0.64 -0.99 -2.54
H -2.27 0.68 -0.76
H -1.29 1.51 -1.99
H 0.12 3.19 -0.54
H -0.62 2.84 1.02
H 1.11 2.55 0.78
H 1.62 0.59 1.96
H 2.32 0.04 0.42
H 1.74 -1.14 1.61

Product (Å), at -34 kcal/mol:
C 0.32 -2.40 -0.10
N -0.03 -1.06 -0.51
C -1.38 -0.76 -0.75
C -1.42 0.75 -0.88
C -0.22 1.16 -0.06
C 0.03 2.57 0.33
C 0.55 0.08 0.12
C 1.87 -0.05 0.78
Cl -2.46 -1.24 0.71
H -0.02 -2.62 0.92
H 1.40 -2.54 -0.16
H -0.14 -3.11 -0.78
H -1.81 -1.34 -1.56
H -2.36 1.17 -0.55
H -1.27 1.02 -1.93
H 0.07 3.22 -0.55
H -0.77 2.95 0.97
H 0.97 2.68 0.88
H 2.22 0.92 1.12
H 2.61 -0.46 0.09
H 1.82 -0.72 1.64

Changing bonds at start, saddle and product (Å; atoms numbered as listed): C3–C5 1.52, 2.18, 2.35; C7–Cl9 1.82, 1.87, 3.34; C3–Cl9 3.48, 3.47, 1.88